Loss of hydrogen cyanide, calculated (electronic energies, gas phase; products apart; closed-shell steps only)

(barrier, reaction energy; kcal/mol)
C=N/C=C(\C)CC=N>>C#N.C=NC=C(C)C  99.6 ± 0.6  7.7 ± 0.6
C=CC(C=O)(CC)N=C>>C#N.C/C=C(/C=O)CC  42.5 ± 0.6  -7.7 ± 0.6
N=C1N=CC1C(=S)SN=O>>C#N.N#C/C=C(\S)SN=O  51.4 ± 0.8  -10.1 ± 0.7
CC(=O)C(C)(C)CC=N>>C#N.CC(=O)C(C)(C)C  101.7 ± 0.7  8.4 ± 0.6
CNC1(C#N)CO1>>C#N.C/N=C1/CO1  92.5 ± 2.1  24.7 ± 0.5
C#C[C@@]1(N=C)CS[C@H]1Br>>C#N.C=C=C1CSC1Br  42.9 ± 0.6  0.2 ± 0.6
C[SiH](C)C(=O)C#N>>C#N.C[Si](C)=C=O  63.3 ± 0.5  35.1 ± 0.5
OB1ON=CC1=C=S>>C#N.OB1OC1=C=S  77.9 ± 2.1  41.1 ± 0.6
CC1(C)CCCN1C=N>>C#N.CC1(C)CCCN1  64.9 ± 0.6  19.1 ± 0.6
C=C=C([C@H](C)Cl)[C@@H](C)N=C>>C#N.C=C/C(=C/C)C(C)Cl  42.2 ± 0.7  -9.1 ± 0.7
C=NC(=O)/C(Br)=C(\O)Cl>>C#N.O=C=C(Br)C(O)Cl  71.8 ± 0.6  25.5 ± 0.6
C=N[C@@]1(N)N=CC[C@H]1C=O>>C#N.NC1=NCCC1C=O  40.0 ± 0.7  -3.4 ± 0.7